Calculated reactions (electronic energies, gas phase; relative to separate molecules; ±0.8 kcal/mol)

ClCS[N:4]=[CH2:3].SCOC1=[CH:1][CH2:2]1 → SCOC1=[CH:2][CH:1]1[N:4](SCCl)[CH3:3] (addition): broken C2–H5; formed C1–N4, H5–C3; barrier 35 kcal/mol, reaction energy -17 kcal/mol